Ring closure (ring of 4), calculated (gas phase, electronic energies; closed-shell steps only; ±0.6 kcal/mol)

reaction energy, barrier in kcal/mol
CCCN=C=CC=O>>CCC/N=C1/C=CO1  18  25
O=CC=C=NP(O)NS>>OP(/N=C1/C=CO1)NS  25  31
O=C=C(Cl)N=C1NN1>>O=C1C(Cl)=NC12NN2  -12  33
C=C(Br)/C(N)=C/Cl>>NC1=C(Br)CC1Cl  3  36
CC(C)=C(C)/N=C(\C)N>>CC1=NC(C)(N)C1(C)C  9  39
B/C=C(\C)C=C>>BC1CC=C1C  15  46
C=NC1=CCC=N1>>C1=NC2=NCC2C1  23  46
C=C(C)/C(CC)=N/C>>CCC1=C(C)CN1C  16  48
ClCC1=C=CCC(Br)=N1>>ClCC1=NC2(Br)CC=C12  24  52
C/C(=C(/F)C=O)C(C)(C)F>>CC(C)(F)C1(C)OC=C1F  26  56